Computed reactions, easiest found (gas phase, electronic energies; reactants and products apart; closed-shell steps only; from a machine-learned potential)

# C/C(Cl)=N/CN.O=C(Br)P1CN1

| product | barrier (kcal/mol) | reaction energy (kcal/mol) |
|---|---|---|
| C[C@](Cl)(/N=C/N)O[C@@H](Br)P1CN1 | 33.3 ± 0.9 | -7.0 ± 0.8 |

# C[SiH]1CNC1

| product | barrier (kcal/mol) | reaction energy (kcal/mol) |
|---|---|---|
| C[Si-]1C[NH2+]C1 | 56.7 ± 0.4 | 37.8 ± 0.4 |
| C=[Si]1CNC1.[H][H] | 90.8 ± 0.3 | 57.8 ± 0.4 |

# CC#CCN=C=S.S

| product | barrier (kcal/mol) | reaction energy (kcal/mol) |
|---|---|---|
| C/C=C(/S)CN=C=S | 53.4 ± 0.6 | -33.0 ± 0.6 |
| C/C=C1\CN1C(=S)S | 62.0 ± 0.7 | 0.1 ± 0.6 |